Calculated reaction path (electronic energies, gas phase; ±0.7 kcal/mol)

CC[C@@]1(C)/C(=C(/C)Br)[C@@H]1Cl → C=C(Br)/C(CCl)=C(/C)CC

Reactant (Å):
C -1.21 -2.13 -0.10
C -0.68 -1.40 1.13
C -0.26 0.05 0.92
C 0.27 0.71 2.16
C 0.31 0.46 -0.37
C 1.33 0.56 -1.19
C 1.37 1.34 -2.46
Br 2.94 -0.34 -0.73
C -1.06 0.90 -0.08
Cl -1.41 2.59 0.23
H -2.15 -1.71 -0.45
H -1.39 -3.18 0.14
H -0.49 -2.09 -0.91
H 0.19 -1.93 1.51
H -1.43 -1.42 1.93
H 0.58 1.73 1.97
H -0.49 0.72 2.94
H 1.14 0.15 2.53
H 0.41 1.81 -2.63
H 2.14 2.11 -2.41
H 1.61 0.68 -3.30
H -1.88 0.43 -0.61

Transition state (Å), 57.5 kcal/mol above it:
C -0.27 -2.36 0.20
C 0.25 -1.39 1.26
C -0.11 0.05 0.97
C -0.97 0.70 2.01
C 0.21 0.67 -0.22
C 1.15 0.31 -1.21
C 0.93 0.89 -2.50
Br 2.75 -0.59 -0.85
C -0.63 1.82 -0.71
Cl -0.26 3.38 -0.01
H -1.35 -2.27 0.09
H -0.04 -3.39 0.49
H 0.19 -2.17 -0.76
H 1.33 -1.50 1.36
H -0.18 -1.65 2.23
H -1.21 1.74 1.80
H -1.91 0.14 2.13
H -0.46 0.65 2.98
H 0.18 1.79 -2.05
H 1.82 1.12 -3.09
H 0.14 0.44 -3.11
H -1.71 1.68 -0.78

Product (Å), at -12.9 kcal/mol:
C -0.92 -2.31 0.02
C 0.07 -1.39 0.73
C -0.26 0.07 0.62
C -1.36 0.54 1.52
C 0.42 0.91 -0.18
C 1.49 0.44 -1.08
C 1.32 -0.29 -2.18
Br 3.24 1.04 -0.62
C 0.17 2.39 -0.22
Cl 0.65 3.23 1.29
H -1.93 -2.17 0.39
H -0.65 -3.35 0.15
H -0.93 -2.09 -1.05
H 1.07 -1.57 0.35
H 0.09 -1.65 1.80
H -1.74 1.52 1.26
H -2.19 -0.17 1.52
H -0.99 0.60 2.55
H 0.74 2.86 -1.02
H 2.14 -0.58 -2.81
H 0.31 -0.59 -2.45
H -0.88 2.62 -0.36

Changing bonds at start, saddle and product (Å; atoms numbered as listed): C3-C9 1.54, 2.49, 2.51; C7-H19 1.09, 1.26, 3.40; C9-H19 3.08, 1.56, 1.09


C[C@]1(CO)N[C@H]1Br → CC(Br)(C=N)CO

Reactant (Å):
C -1.32 0.80 0.14
C -0.07 0.05 -0.22
C 1.22 0.82 -0.05
O 1.49 1.07 1.32
N -0.06 -0.85 -1.39
C -0.06 -1.41 -0.06
Br 1.51 -2.38 0.49
H -1.22 1.23 1.13
H -1.49 1.61 -0.57
H -2.19 0.15 0.12
H 2.03 0.26 -0.52
H 1.14 1.79 -0.53
H 1.73 0.23 1.72
H -0.98 -0.94 -1.80
H -0.94 -1.92 0.31

Transition state (Å), 40.7 kcal/mol above it:
C -1.33 0.80 0.56
C -0.16 0.14 -0.04
C 1.14 0.88 -0.10
O 1.53 1.05 1.25
N 0.15 -0.95 -1.79
C -0.24 -1.19 -0.55
Br 1.29 -2.21 1.00
H -1.00 1.29 1.48
H -1.67 1.59 -0.11
H -2.14 0.11 0.76
H 1.87 0.33 -0.69
H 1.00 1.88 -0.52
H 1.77 0.16 1.56
H -0.39 -1.50 -2.46
H -1.03 -1.87 -0.26

Product (Å), at -16.1 kcal/mol:
C -1.12 0.47 0.93
C 0.01 -0.22 0.20
C 1.18 0.70 -0.08
O 1.67 1.33 1.08
N -0.01 -0.62 -2.18
C -0.49 -0.91 -1.04
Br 0.67 -1.69 1.35
H -0.76 0.91 1.85
H -1.52 1.26 0.30
H -1.93 -0.23 1.16
H 1.96 0.15 -0.61
H 0.83 1.50 -0.74
H 2.06 0.65 1.64
H -0.47 -1.16 -2.91
H -1.30 -1.62 -0.88

Changing bonds at start, saddle and product (Å; atoms numbered as listed): C2-N5 1.48, 2.09, 2.41; C6-Br7 1.92, 2.40, 2.77; C2-Br7 2.98, 2.95, 1.98


O=C(O)CC/C=[NH+]/[B-](F)(F)F → F.O=C(O)CC/C=N/B(F)F (loss of hydrogen fluoride)

Reactant (Å):
C -0.47 -1.03 -0.30
C -0.02 -0.94 1.12
N -0.60 -0.07 -1.12
C 0.05 0.47 1.72
C 1.17 1.28 1.13
O 1.08 1.98 0.16
O 2.33 1.10 1.79
H -0.73 -2.01 -0.68
H -0.72 -1.54 1.71
H 0.94 -1.44 1.20
H -0.33 0.86 -0.81
H -0.88 1.00 1.53
H 0.20 0.38 2.79
H 3.00 1.62 1.33
B -1.15 -0.24 -2.66
F -1.42 -1.58 -2.80
F -0.12 0.19 -3.45
F -2.26 0.55 -2.72

Transition state (Å), 45.5 kcal/mol above it:
C -0.74 -1.20 -0.13
C -0.22 -1.05 1.28
N -1.01 -0.15 -0.77
C 0.04 0.43 1.57
C 1.18 0.98 0.78
O 1.22 1.32 -0.42
O 2.28 1.15 1.45
H -0.81 -2.21 -0.55
H -0.94 -1.42 2.02
H 0.68 -1.65 1.41
H 0.42 1.10 -1.04
H -0.85 1.00 1.29
H 0.29 0.58 2.62
H 2.97 1.48 0.86
B -1.16 -0.03 -2.29
F -0.85 -1.19 -2.97
F -0.09 0.95 -2.52
F -2.36 0.50 -2.66

Product (Å), at 31.0 kcal/mol:
C -0.88 -1.25 0.27
C -0.38 -0.70 1.57
N -0.82 -0.58 -0.79
C 0.16 0.72 1.41
C 1.35 0.80 0.50
O 1.51 1.59 -0.41
O 2.30 -0.09 0.82
H -1.29 -2.27 0.30
H -1.20 -0.70 2.29
H 0.39 -1.37 1.96
H 0.27 1.95 -1.56
H -0.60 1.38 1.00
H 0.48 1.10 2.38
H 3.02 0.03 0.19
B -1.19 -0.67 -2.15
F -0.30 -1.02 -3.06
F -0.38 2.04 -2.22
F -2.40 -0.36 -2.55

Bond lengths, start to saddle to product (Å; atoms in order): N3-H11 1.02, 1.92, 2.87; B15-F17 1.36, 1.47, 2.83; H11-F17 2.73, 1.58, 0.93